[1,3] hydrogen shift, calculated barrier and reaction energy (gas phase, electronic energies; closed-shell steps only)

(barrier, reaction energy; kcal/mol)
C=C(O)PCC(C)CC>>CCC(C)C/P=C(/C)O  56.1 ± 0.6  -5.0 ± 0.6
CN(C)NC(=O)O>>CN(C)N=C(O)O  50.6 ± 0.5  11.6 ± 0.5
CC(C)(C)NC(=O)O>>CC(C)(C)N=C(O)O  52.6 ± 0.6  21.4 ± 0.6
O=C(Cl)CCC1CN1>>O/C(Cl)=C/CC1CN1  76.8 ± 0.6  19.8 ± 0.6
CCC(=O)NC(N)Cl>>C/C=C(\O)NC(N)Cl  73.3 ± 0.6  23.3 ± 0.6
CC(/C=N/O)N(C)C>>CC(CN=O)N(C)C  76.6 ± 0.6  16.4 ± 0.6
C=C(CC)CC(S)=C=C=S>>C=C(CC)CC(=S)C=C=S  29.4 ± 0.7  -11.8 ± 0.7
C[SiH2]C(=[NH2+])C1(C)[BH2-]S1>>C[SiH2][C@H](N)[C@@]1(C)BS1  24.6 ± 0.6  1.5 ± 0.6
CCC(F)NC=O>>CCC(F)/N=C/O  47.1 ± 0.5  10.2 ± 0.5
CS(=O)NC(=O)O>>CS(=O)N=C(O)O  47.6 ± 0.5  5.9 ± 0.5
C=C(OPO)C(N)S>>C=C(OPO)C([NH3+])[S-]  29.9 ± 0.6  10.1 ± 0.6
CC(/C=N/O)N(C)C>>C/C(=C\NO)N(C)C  73.3 ± 0.6  10.4 ± 0.6
C/C(=N\C(N)=O)C(N)S>>C/C(=N\C(=N)O)C(N)S  51.0 ± 0.6  14.3 ± 0.6
O=C(O)N[SiH3]>>OC(O)=N[SiH3]  51.0 ± 0.4  19.4 ± 0.3
CC(C)(C)N(C(N)=O)C(=O)O>>CC(C)(C)N(C(=N)O)C(=O)O  48.4 ± 0.8  14.9 ± 0.8